Easiest reactions found, calculated (gas phase, electronic energies; products apart; closed-shell steps only)

reaction, barrier, reaction energy (kcal/mol)
O=CC1CCCCC1 -> C=CCCC/C=C\O | 67.1 ± 0.3 | +30.5 ± 0.3
O=CC1CCCCC1 -> C1=CCCCC1.C=O | 75.5 ± 0.4 | +31.1 ± 0.3
O=CC1CCCCC1 -> O[C@H]1[C@H]2CC[C@@H]1CC2 | 84.3 ± 0.3 | +2.2 ± 0.3
O=CC1CCCCC1 -> O=C1CCCCCC1 | 86.2 ± 0.3 | -1.5 ± 0.3
O=CC1CCCCC1 -> C1CCCCC1.[C-]#[O+] | 86.6 ± 0.3 | +1.2 ± 0.3
O=CC1CCCCC1 -> C1C[C@@H]2CO[C@H](C1)C2 | 88.6 ± 2.0 | +3.1 ± 0.3
O=CC1CCCCC1 -> CCCCCC=C=O | 89.8 ± 0.3 | +20.9 ± 0.3
O=CC1CCCCC1 -> O[C@@H]1[C@@H]2CCC[C@H]1C2 | 93.8 ± 0.3 | +17.8 ± 0.3
O=CC1CCCCC1 -> O[C@H]1[C@H]2CCCC[C@@H]12 | 103.2 ± 0.3 | +21.9 ± 0.3
Fc1ccc([C@H]2CC[C@@H](F)CC2)cc1 -> F.Fc1ccc(C2CC=CCC2)cc1 | 66.8 ± 1.0 | +15.4 ± 1.0
COC(=O)[C@H]1CC[C@H](CC#N)CC1 -> C=C(CCC(C)CC#N)C(=O)OC | 112.1 ± 0.9 | +20.5 ± 0.9
NC(=O)[C@H]1CC[C@@H](CF)CC1 -> N=C(O)[C@H]1CC[C@@H](CF)CC1 | 49.7 ± 0.8 | +12.6 ± 0.8
NC(=O)[C@H]1CC[C@@H](CF)CC1 -> NC(O)=C1CCC(CF)CC1 | 75.4 ± 0.8 | +23.3 ± 0.8
NC(=O)[C@H]1CC[C@@H](CF)CC1 -> N.O=C=C1CCC(CF)CC1 | 82.8 ± 0.8 | +37.5 ± 0.8
NC(=O)[C@H]1CC[C@@H](CF)CC1 -> FCC1CCCCC1.N=C=O | 90.9 ± 0.8 | +15.9 ± 0.8